Partners for N#Cc1ccc(Cl)cc1: lowest computed barriers found (gas phase, electronic energies; relative to separate molecules; closed-shell steps only; from a machine-learned potential, ±3 kJ/mol)

- formonitrile oxide → Clc1ccc(-c2ncno2)cc1 (barrier 60 kJ/mol, reaction energy -233 kJ/mol)
- hydrogen chloride → N=C(Cl)c1ccc(Cl)cc1 (barrier 151 kJ/mol, reaction energy -21 kJ/mol)
- pyrrole → N#CC1=C[C@@H]2C(Cl)=C[C@H]1[C@H]1NC=C[C@H]12 (barrier 175 kJ/mol, reaction energy +85 kJ/mol)
- nitric acid → ON1ON=C(c2ccc(Cl)cc2)O1 (barrier 194 kJ/mol, reaction energy +100 kJ/mol)
- hydrogen fluoride → N=C(F)c1ccc(Cl)cc1 (barrier 195 kJ/mol, reaction energy -22 kJ/mol)
- hydroxylamine → N=C(NO)c1ccc(Cl)cc1 (barrier 211 kJ/mol, reaction energy -56 kJ/mol)